[R]C=C with methanol (addition): computed barriers against R (gas phase, electronic energies; relative to separate molecules; lowest routes found; from a machine-learned potential)

R = trifluoromethoxy: C=COC(F)(F)F.CO → COC(C)OC(F)(F)F

R,barrier / kJ/mol,reaction energy / kJ/mol
fluoro,205 ± 1,-121 ± 1
trifluoromethoxy,208 ± 3,-110 ± 3
cyclopropyl,209 ± 1,-78 ± 1
methyl,211 ± 1,-79 ± 1
mercapto,211 ± 2,-86 ± 2
allyl,211 ± 1,-81 ± 1
chloro,226 ± 2,-103 ± 2